Ring opening, calculated reaction energy (electronic energies, gas phase; closed-shell steps only; machine-learned potential)

reaction energy in kJ/mol
CCCCN1CC1O | [CH2-]/[N+](=C\O)CCCC | +89 ± 2
NC1CC=C1O | C=C/C(O)=C/N | -50 ± 2
CC1(OCN)OP1 | C/C(OCN)=[PH+]\[O-] | +14 ± 2
CCC1(CN)NN1 | CC/C(CN)=[NH+]/[NH-] | +42 ± 2
O=C1C2=C(C[SiH2]O2)N1F | O=C=C1O[SiH2]C/C1=N\F | -51 ± 3
CC1C=CC1=S | C/C=C\C=C=S | -12 ± 2
CC1PC(N=O)=C1N | C/C=C(\N)C(=P)N=O | +58 ± 9
CCCC1=NC(N)=NCO1 | C=N/C(N)=N\C(=O)CCC | +37 ± 3